Loss of ketene: 12 computed examples (gas phase, electronic energies; products apart; closed-shell steps only; machine-learned potential)

(barrier, reaction energy; kcal/mol)
C=C(O)C(CC)C(=C)S → C=C=O.CC/C=C(\C)S: 37.9 ± 0.6, 16.1 ± 0.6
CC(=O)CCC(Cl)OC(C)=O → C=C=O.CC(=O)CCC(O)Cl: 74.5 ± 0.8, 36.1 ± 0.8
CC(=O)OCCC(Cl)CC#N → C=C=O.N#CCC(Cl)CCO: 77.2 ± 0.8, 40.0 ± 0.8
C=CCCC(Cl)NC(C)=O → C=C=O.C=CCCC(N)Cl: 78.3 ± 0.7, 38.1 ± 0.7
CC(=O)OCCC(Cl)B(O)O → C=C=O.OCCC(Cl)B(O)O: 78.5 ± 0.8, 41.5 ± 0.8
COCCC(Cl)NC(C)=O → C=C=O.COCCC(N)Cl: 82.5 ± 0.7, 40.2 ± 0.7
O=CCCCCl → C=C=O.CCCl: 88.9 ± 0.4, 21.7 ± 0.4
COCC(Cl)CCC(C)=O → C=C=O.CCC(Cl)COC: 90.8 ± 0.7, 29.6 ± 0.7
CC(=O)CC(Cl)CCC(F)(F)F → C=C=O.CC(Cl)CCC(F)(F)F: 93.0 ± 0.8, 26.8 ± 0.8
C#CCCCC(Cl)CC(C)=O → C#CCCCC(C)Cl.C=C=O: 93.3 ± 0.8, 27.7 ± 0.8
CC(=O)CCCC(Cl)OC(F)(F)F → C=C=O.CCCC(Cl)OC(F)(F)F: 93.9 ± 0.9, 28.5 ± 0.9
CC(=O)CCCC(Cl)CC#N → C=C=O.CCCC(Cl)CC#N: 94.6 ± 0.8, 27.8 ± 0.8